Calculated reactions (electronic energies, gas phase; relative to separate molecules; machine-learned potential, ±1 kcal/mol)

From C1=CCC=C1.COC(=O)c1ccc[nH]1
* COC(=O)[C@@]12NC=C[C@@H]1[C@@H]1C=C[C@H]2C1, barrier 30.7 kcal/mol  ([4+2] cycloaddition)
* COC(=O)c1cccn1C1CC=CC1, barrier 69.6 kcal/mol  (addition)